Calculated reaction path (electronic energies, gas phase; from a machine-learned potential, ±0.6 kcal/mol)

CO[C@@H](F)[C@@]1(Cl)C[C@@H]1N → C=C(C=N)C(F)OC.Cl (loss of hydrogen chloride)

Reactant (Å):
C -0.347 -0.718 -2.113
O 1.048 -0.684 -1.816
C 1.407 0.093 -0.753
F 1.241 1.441 -1.066
C 0.625 -0.150 0.520
Cl 0.753 -1.827 1.026
C 0.585 0.892 1.603
C -0.654 0.576 0.795
N -1.789 -0.145 1.286
H -0.440 -1.324 -3.007
H -0.726 0.283 -2.313
H -0.915 -1.172 -1.302
H 2.472 -0.070 -0.596
H 0.622 0.517 2.615
H 1.099 1.822 1.414
H -0.913 1.310 0.044
H -1.503 -0.913 1.878
H -2.384 0.463 1.830

Transition state (Å), 33 kcal/mol above it:
C -0.336 -0.756 -2.128
O 1.027 -0.588 -1.763
C 1.270 0.268 -0.737
F 0.954 1.570 -1.144
C 0.529 0.051 0.584
Cl 0.522 -2.051 0.855
C 1.030 0.804 1.654
C -0.838 0.496 0.654
N -1.667 -0.060 1.516
H -0.331 -1.379 -3.016
H -0.798 0.202 -2.366
H -0.885 -1.269 -1.337
H 2.340 0.237 -0.548
H 0.506 0.858 2.593
H 1.975 1.321 1.553
H -1.187 1.281 -0.000
H -1.368 -0.928 1.943
H -2.563 0.336 1.730

Product (Å), at -2 kcal/mol:
C 0.105 -0.833 -1.903
O 1.279 -0.046 -1.708
C 1.140 1.015 -0.854
F 0.409 2.026 -1.477
C 0.453 0.692 0.453
Cl -0.837 -2.760 1.924
C 1.169 0.245 1.487
C -1.003 0.895 0.562
N -1.720 0.135 1.294
H 0.351 -1.547 -2.680
H -0.728 -0.213 -2.235
H -0.163 -1.366 -0.992
H 2.141 1.407 -0.691
H 0.697 0.000 2.428
H 2.239 0.114 1.405
H -1.424 1.720 -0.008
H -1.230 -1.516 1.745
H -2.695 0.424 1.290

Bond lengths, start to saddle to product (Å; atoms in order): C5-Cl6 1.76, 2.12, 3.97; C7-C8 1.51, 2.14, 2.45; N9-H17 1.01, 1.01, 1.78; Cl6-H17 2.58, 2.45, 1.32


C=C(N)SC=O → CC(N)=S.[C-]#[O+] (loss of carbon monoxide)

Reactant (Å):
C 0.446 -1.728 0.246
C -0.120 -0.520 0.343
N -1.364 -0.163 -0.178
S 0.731 0.811 1.139
C 0.961 1.863 -0.279
O 1.481 2.941 -0.210
H -0.103 -2.563 -0.169
H 1.459 -1.884 0.575
H -1.921 -0.947 -0.483
H -1.886 0.469 0.407
H 0.589 1.410 -1.210

Transition state (Å), 27 kcal/mol above it:
C 0.323 -1.029 -0.240
C -0.555 -0.197 0.460
N -1.875 -0.123 0.124
S 0.138 1.051 1.383
C 1.423 1.395 -0.358
O 2.260 2.182 -0.424
H -0.075 -1.694 -0.999
H 1.203 -1.370 0.286
H -2.337 -0.956 -0.189
H -2.438 0.557 0.602
H 0.974 0.190 -0.768

Product (Å), at -15 kcal/mol:
C 0.315 -1.311 0.020
C -0.438 -0.177 0.653
N -1.567 0.164 0.010
S 0.071 0.605 2.007
C 1.402 1.931 -1.121
O 1.756 2.956 -0.811
H -0.319 -2.198 -0.037
H 1.199 -1.538 0.600
H -1.861 -0.313 -0.822
H -2.127 0.916 0.373
H 0.609 -1.035 -0.994

Bond lengths, start to saddle to product (Å; atoms in order): S4-C5 1.78, 2.19, 3.65; C5-H11 1.10, 1.35, 3.07; C1-H11 3.46, 1.48, 1.09


C[SiH](C)C(O)C#CNS → C[SiH](C)C(O)C=C=[NH+][S-] ([1,4] hydrogen shift)

Reactant (Å):
C -1.537 -2.142 1.591
Si -0.564 -1.255 0.275
C 1.184 -1.890 0.157
C -0.561 0.605 0.674
O -1.917 1.087 0.760
C 0.254 1.334 -0.282
C 0.931 1.853 -1.140
N 1.721 2.469 -2.041
S 2.193 4.082 -1.809
H -2.529 -1.703 1.691
H -1.651 -3.199 1.351
H -1.035 -2.069 2.556
H -1.247 -1.377 -1.036
H 1.715 -1.730 1.096
H 1.732 -1.377 -0.632
H 1.198 -2.960 -0.055
H -0.150 0.746 1.676
H -2.237 1.185 -0.139
H 1.597 2.193 -3.001
H 1.005 4.696 -1.967

Transition state (Å), 41 kcal/mol above it:
C -1.561 -1.694 1.701
Si -0.561 -1.066 0.264
C 1.155 -1.789 0.241
C -0.442 0.835 0.404
O -1.736 1.406 0.649
C 0.220 1.403 -0.766
C 1.088 1.137 -1.689
N 1.865 2.036 -2.257
S 1.854 3.531 -1.427
H -2.534 -1.206 1.729
H -1.716 -2.770 1.623
H -1.055 -1.493 2.646
H -1.267 -1.336 -1.009
H 1.670 -1.583 1.180
H 1.750 -1.377 -0.573
H 1.113 -2.872 0.116
H 0.150 1.065 1.296
H -2.192 1.457 -0.194
H 1.916 2.070 -3.264
H 0.379 2.794 -0.944

Product (Å), at 6 kcal/mol:
C -1.159 -1.879 1.629
Si -0.740 -1.004 0.044
C 0.881 -1.578 -0.673
C -0.670 0.867 0.378
O -1.932 1.363 0.829
C -0.180 1.651 -0.820
C 1.063 1.988 -0.995
N 2.286 2.291 -1.049
S 3.071 3.708 -0.471
H -2.033 -1.430 2.099
H -1.374 -2.932 1.448
H -0.329 -1.821 2.332
H -1.838 -1.177 -0.943
H 1.708 -1.303 -0.015
H 1.061 -1.131 -1.651
H 0.897 -2.662 -0.790
H 0.022 1.042 1.203
H -2.620 1.025 0.249
H 2.894 1.613 -1.498
H -0.910 1.915 -1.579

Changing bonds at start, saddle and product (Å; atoms numbered as listed): S9-H20 1.35, 1.72, 4.50; C6-H20 3.83, 1.41, 1.09